Calculated reaction energies (gas phase, no zero-point energy; products apart; closed-shell steps only; ±0.5 kcal/mol)

Reactions of CCC(=O)ON

| product | reaction energy (kcal/mol) |
|---|---|
| CCC(=O)[NH2+][O-] | +34 |
| CCC1(O)NO1 | +21 |
| C/C=C(\O)ON | +29 |
| NO.O=C1CC1 | +61 |